Lowest calculated barriers found (gas phase, no zero-point energy; products apart; closed-shell steps only)

**C#CN/C=C/C**
1. C#CC.C=C=N; barrier 61.7 ± 0.4 kcal/mol; ΔE 18.1 ± 0.4 kcal/mol
2. C=CC1NC1=C; barrier 61.7 ± 0.4 kcal/mol; ΔE 1.9 ± 0.4 kcal/mol
3. C#C/N=C/CC; barrier 66.0 ± 0.4 kcal/mol; ΔE -3.5 ± 0.4 kcal/mol
4. CC1C=CN=C1; barrier 70.3 ± 0.4 kcal/mol; ΔE -39.0 ± 0.4 kcal/mol

**CC1([SiH3])CCN1**
1. C=C(C)[SiH3].C=N; barrier 58.4 ± 2.0 kcal/mol; ΔE 11.7 ± 0.4 kcal/mol
2. C=C.CC(=N)[SiH3]; barrier 60.2 ± 2.0 kcal/mol; ΔE 11.1 ± 0.4 kcal/mol
3. C=C([SiH3])CCN; barrier 65.5 ± 0.4 kcal/mol; ΔE -10.5 ± 0.4 kcal/mol